[1,5] hydrogen shift, calculated (gas phase, no zero-point energy; closed-shell steps only; from a machine-learned potential)

(barrier; kcal/mol)
CC1=NSP(C)CC1 → CC1=CC[PH](C)=S=N1: 65.9 ± 0.6
CC1(C=C=S)CCCS1 → CC1(/C=C/[S-])CCC=[S+]1: 39.2 ± 0.6
O/N=C/C1=C(Cl)[SiH2]NCC1 → O=N/C=C1\CCN[SiH2]C1Cl: 95.2 ± 0.7
C=C=C(O)C(=C)N(C)CC=O → C#C/C(O)=C(/C)N(C)CC=O: 66.7 ± 0.8
NC1=C(C(O)Cl)C=C=C1 → NC1=CC=C/C1=C(/O)Cl: 65.4 ± 2.1
NC1=C(C(O)Cl)C=C=C1 → NC1=C=CC=C1C(O)Cl: 58.1 ± 2.1
CC/C(=C/O)C(=S)S → CCC(C=O)=C(S)S: 7.3 ± 0.6
CCO/C(N)=C/C(=O)N=O → CCOC(=N)/C=C(\O)N=O: 5.3 ± 2.1
N=C1COC(N)/C1=N\CN → N/C=N/C1=C(N)COC1N: 69.7 ± 0.7
CC/C(=N/NCN)C(P)=S → CCC(/N=N/CN)=C(\P)S: 11.8 ± 0.7
CC1=C(C=C=O)OC1 → CC1=CO/C1=C/C=O: 81.8 ± 0.3
C/N=C(\N)c1cc[nH]c1 → C/N=C(\[NH-])C1=CC[NH+]=C1: 103.0 ± 0.7
CCC1O/C(=C/O)C1=O → CCC1OC(C=O)=C1O: 17.6 ± 0.4